Calculated reaction energies (electronic energies, gas phase; relative to separate molecules; ±4 kJ/mol)

reactant: CN/[CH:3]=[C:4](/C)S.Cc1n[c:1](F)c([OH:2])o1
product: CN[CH2:3][C@@:4](C)(S)[C@@:1]1(F)N=C(C)OC1=[O:2]
bonds: broken O2–H5; formed C1–C4, H5–C3
reaction energy: -163 kJ/mol

reactant: C[NH:3]/C=[C:4](/C)S.Cc1n[c:1](F)[c:2](O)o1
product: CC1=N[C@@:1](F)([C@@:4](C)(S)/C=[N:3]/C)[C@H:2](O)O1
bonds: broken N3–H5; formed C1–C4, C2–H5
reaction energy: -129 kJ/mol